Isomers by computed energy, kJ/mol (gas phase, no zero-point energy; best shapes found; ±3 kJ/mol)

| isomer | energy |
|---|---|
| CC[C@H](C#N)[C@@H](C)CO | 0 |
| CC(CO)CCCC#N | 8 |
| C[C@@H](CO)[C@@H]1CCC1=N | 87 |
| C[C@@H](CO)[C@@H]1C[C@H]1C=N | 115 |
| C[C@@H](CO)[C@@H]1CC=C1N | 116 |